[R]CC#N with vinyl alcohol (addition): computed barriers for 13 substituents R (electronic energies, gas phase; relative to separate molecules; closed-shell steps only; lowest routes found; machine-learned potential, ±0.6 kcal/mol)

R = methylthio: C=CO.CSCC#N → CSC=C=NCCO

barrier relative to R = H, reaction energy (kcal/mol)
aminomethyl: -3.4, 7.9
methylthio: -5.2, 7.4
4-aminophenyl: -7.3, 6.2
trifluoromethyl: -4.5, 7.4
oxiranyl: -3.2, 9.2
propargyl: -1.7, 10.8
H: 0.0, 11.3
trifluoromethoxy: -2.2, 10.5
chloromethyl: -3.4, 9.0
hydroxy: -2.6, 12.1
methoxy: -4.5, 11.3
ethyl: -1.7, 11.0
fluoro: -1.7, 13.4
(R = H: 55.2 kcal/mol)